Calculated reactions (gas phase, no zero-point energy; relative to separate molecules; closed-shell steps only; machine-learned potential)

CN(C)C.O=CC=O
1. C[N+](C)(C)C(O)[C-]=O; Ea = 42.3 ± 0.6 kcal/mol  (addition)
2. COC(C=O)N(C)C; Ea = 53.5 ± 0.6 kcal/mol
3. CN(C)CC(O)C=O; Ea = 72.9 ± 0.6 kcal/mol  (addition)


FC1=C(F)C(=S)CCS1
1. FC1=C(F)C(S)=CCS1; Ea = 56.8 ± 0.6 kcal/mol  ([1,3] hydrogen shift)
2. C=C.FC(=S)C(F)=C=S; Ea = 65.3 ± 0.6 kcal/mol  (retro-[4+2] cycloaddition)
3. C=CC(=S)C(F)C(F)=S; Ea = 84.6 ± 0.7 kcal/mol


F.N#Cc1ccc(C=O)cc1
1. N#Cc1ccc(C(O)F)cc1; Ea = 35.2 ± 0.8 kcal/mol  (addition)
2. N=C(F)c1ccc(C=O)cc1; Ea = 46.9 ± 0.8 kcal/mol  (addition)
3. N#CC1=CC=C(C=O)C(F)C1; Ea = 64.3 ± 0.8 kcal/mol  (addition)
4. N#CC1=CCC(F)(C=O)C=C1; Ea = 65.9 ± 0.8 kcal/mol  (addition)
5. N#CC1=C[C@H](F)[C@@H](C=O)C=C1; Ea = 66.6 ± 0.8 kcal/mol  (addition)
6. N#CC1(F)C=CC(C=O)=CC1; Ea = 68.1 ± 0.8 kcal/mol  (addition)
7. N#C[C@H]1C=CC(C=O)=C[C@@H]1F; Ea = 68.3 ± 0.8 kcal/mol  (addition)


CC(O)(CS)C(=S)C=O
1. C/C(O)=C(\S)C=O.C=S; Ea = 27.7 ± 0.6 kcal/mol
2. CC1(O)CSS/C1=C/O; Ea = 36.6 ± 0.6 kcal/mol
3. C[C@]1(O)CS[C@@H](O)C1=S; Ea = 37.2 ± 0.7 kcal/mol
4. C[C@]1(O)CS[C@@]1(S)C=O; Ea = 39.9 ± 0.6 kcal/mol
5. CC(=O)CS.OC=C=S; Ea = 49.7 ± 0.6 kcal/mol
6. C[C@]1(CS)O[C@@H](O)C1=S; Ea = 54.4 ± 0.6 kcal/mol
7. CC(O)([C]S)CS.[C-]#[O+]; Ea = 62.1 ± 0.6 kcal/mol  (loss of carbon monoxide)


O=CS
1. OC=S; Ea = 31.7 ± 0.3 kcal/mol  ([1,3] hydrogen shift)
2. S.[C-]#[O+]; Ea = 56.0 ± 0.3 kcal/mol  (loss of hydrogen sulfide)
3. O=C=S.[H][H]; Ea = 69.5 ± 0.3 kcal/mol  (loss of hydrogen)


C#C/C(=C/N)C(=O)CO
1. C#C/C(C=N)=C(/O)CO; Ea = 11.7 ± 0.6 kcal/mol  ([1,5] hydrogen shift)